Computed reactions, easiest found (gas phase, no zero-point energy; products apart; closed-shell steps only; ±0.8 kcal/mol)

reaction, reaction energy, barrier (kcal/mol)
CNOC(C)(/N=C\Br)C(=O)F >> C/C(=N\CBr)C(=O)F.CN=O  22.1  46.2